Easiest reactions found, calculated (gas phase, electronic energies; machine-learned potential, ±0.6 kcal/mol)

reaction, barrier, reaction energy (kcal/mol)
C/C(CSN)=N/N=C=O -> CC(=C\SN)/N=N\C=O | 51.4 | 30.3
C/C(CSN)=N/N=C=O -> C=C(CSN)NN=C=O | 71.6 | 13.6
C/C(CSN)=N/N=C=O -> CC#[N+]/N=C(/[O-])CSN | 78.0 | 28.0